Calculated reaction energies (electronic energies, gas phase; reactants and products apart; closed-shell steps only)

product, reaction energy (kcal/mol)

Start: C/C(=C\Br)NO.CN(C)CCO
CN(C)C[C@H](O)[C@](C)(CBr)NO	-28.7 ± 0.8  (addition)

* * *

Start: CS/C(=C\N=N)CCBr
C=C(CCBr)SC.N#N	-53.3 ± 0.6  (loss of nitrogen)
CN/N=C\C(=S)CCBr	-9.4 ± 0.6  ([1,5] shift of a group)

* * *

Start: COC#CC1(O)CCCC1=O
COC#C[C@]12CCC[C@@]1(O)O2	14.6 ± 0.5
COC#CC1=CCCC1=O.O	4.2 ± 0.5  (loss of water)
CO/C=C1/OC12CCCC2=O	4.6 ± 0.5
CCCC(=O)C(=O)C#COC	6.2 ± 0.4

* * *

Start: N#CC(N)Cc1ccc(N)cc1
N=CCc1ccc(N)cc1.[C-]#[NH+]	40.5 ± 0.8
C=C1C=CC(N)=CC1.N#CC=N	57.1 ± 0.8
N#CC(N)CC1=CCC(=N)C=C1	28.4 ± 0.8

* * *

Start: CCCC1=C=C(C)CCO1
C=C.CC#CC(=O)CCC	2.5 ± 0.4  (retro-[4+2] cycloaddition)
CCCC#CC(C)CC=O	-19.7 ± 0.4
CCCC=C=C(C)CC=O	-19.1 ± 0.4

* * *

Start: C/C=C/C(CC)=C1/CC1F
C=C1C(CC)=C[C@H](C)[C@H]1F	-38.2 ± 0.7  ([1,5] shift of a group)